Lowest calculated barriers found (electronic energies, gas phase; products apart, ions in contact; closed-shell steps only; from a machine-learned potential)

reactant: CSC(=C=S)CF
product: C=[S+]/C(=C/[S-])CF
reaction energy: 0.97 ± 0.02 eV
barrier: 1.87 ± 0.02 eV

reactant: CSC(=C=S)CF
product: C[S+]=C=C([S-])CF
reaction energy: 1.24 ± 0.02 eV
barrier: 2.16 ± 0.02 eV

reactant: CSC(=C=S)CF
product: CSC1=C(CF)S1
reaction energy: 1.13 ± 0.02 eV
barrier: 2.18 ± 0.02 eV

reactant: CSC(=C=S)CF
product: C=S.FCC#CS
reaction energy: 1.87 ± 0.02 eV
barrier: 2.27 ± 0.02 eV

reactant: CSC(=C=S)CF
product: CS/C(C=S)=C\F
reaction energy: -0.08 ± 0.02 eV
barrier: 2.44 ± 0.02 eV

reactant: CSC(=C=S)CF
product: CC(=S)C(=S)CF
reaction energy: -0.27 ± 0.02 eV
barrier: 3.16 ± 0.09 eV

---

reactant: CCCC(O)(C(C)C)N(C)C
product: CCC.CCCC(=O)N(C)C
reaction energy: -0.44 ± 0.03 eV
barrier: 3.02 ± 0.03 eV

---

reactant: O=Cc1cc(=O)[nH]o1
product: O=CC(=O)/C=C1\NO1
reaction energy: 1.76 ± 0.02 eV
barrier: 2.04 ± 0.03 eV

reactant: O=Cc1cc(=O)[nH]o1
product: O=Cc1cc(O)no1
reaction energy: -0.29 ± 0.02 eV
barrier: 2.15 ± 0.02 eV

reactant: O=Cc1cc(=O)[nH]o1
product: O=NC(=O)C=C=CO
reaction energy: 2.46 ± 0.09 eV
barrier: 4.11 ± 0.02 eV

---

reactant: C/C=C/NC(C)C
product: CC/C=[NH+]\[C-](C)C
reaction energy: 1.46 ± 0.02 eV
barrier: 2.40 ± 0.02 eV

reactant: C/C=C/NC(C)C
product: C=CC.CCC=N
reaction energy: 0.79 ± 0.02 eV
barrier: 2.50 ± 0.02 eV

reactant: C/C=C/NC(C)C
product: CC/C=N/C(C)C
reaction energy: -0.22 ± 0.02 eV
barrier: 2.80 ± 0.02 eV

reactant: C/C=C/NC(C)C
product: C/C=C/N.C=CC
reaction energy: 0.89 ± 0.02 eV
barrier: 3.34 ± 0.02 eV

---

reactant: COC(=N)C(=S)Cl
product: C=[O+]/C(N)=C(/[S-])Cl
reaction energy: 1.53 ± 0.09 eV
barrier: 2.25 ± 0.02 eV

reactant: COC(=N)C(=S)Cl
product: COC1=C(Cl)SN1
reaction energy: 1.33 ± 0.02 eV
barrier: 2.29 ± 0.09 eV

reactant: COC(=N)C(=S)Cl
product: COC1=NC1(S)Cl
reaction energy: 1.33 ± 0.02 eV
barrier: 2.48 ± 0.09 eV

reactant: COC(=N)C(=S)Cl
product: CNC(=O)C(=S)Cl
reaction energy: -0.78 ± 0.02 eV
barrier: 2.53 ± 0.02 eV

reactant: COC(=N)C(=S)Cl
product: COC1(Cl)NC1=S
reaction energy: 1.24 ± 0.02 eV
barrier: 2.60 ± 0.03 eV

reactant: COC(=N)C(=S)Cl
product: C=O.N=C=C(S)Cl
reaction energy: 1.65 ± 0.02 eV
barrier: 2.70 ± 0.02 eV

reactant: COC(=N)C(=S)Cl
product: Cl.N=C1OCC1=S
reaction energy: 0.79 ± 0.02 eV
barrier: 3.30 ± 0.02 eV

reactant: COC(=N)C(=S)Cl
product: COC(=S)C(=N)Cl
reaction energy: -0.10 ± 0.02 eV
barrier: 3.42 ± 0.02 eV

reactant: COC(=N)C(=S)Cl
product: N=C1OCC1(S)Cl
reaction energy: 0.18 ± 0.02 eV
barrier: 3.51 ± 0.02 eV

---

reactant: C[C@H]1CO[C@]2(C)CCP12
product: C=C1CCPC(C)CO1
reaction energy: 0.39 ± 0.03 eV
barrier: 2.45 ± 0.09 eV

reactant: C[C@H]1CO[C@]2(C)CCP12
product: CC1=CCP1C(C)CO
reaction energy: 0.58 ± 0.03 eV
barrier: 3.00 ± 0.03 eV

reactant: C[C@H]1CO[C@]2(C)CCP12
product: C=C(C)P1CCC1(C)O
reaction energy: 0.46 ± 0.03 eV
barrier: 3.46 ± 0.03 eV

---

reactant: C=C[C@](N)(Cl)[C@@H](F)CO
product: C=CC(=[NH2+])C(F)CO.[Cl-]
reaction energy: 0.24 ± 0.03 eV
barrier: 0.90 ± 0.03 eV

reactant: C=C[C@](N)(Cl)[C@@H](F)CO
product: C[C@H]1OC[C@H](F)[C@@]1(N)Cl
reaction energy: -0.46 ± 0.03 eV
barrier: 2.52 ± 0.03 eV

reactant: C=C[C@](N)(Cl)[C@@H](F)CO
product: C[C@H]1[C@H](O)[C@H](F)[C@@]1(N)Cl
reaction energy: -0.10 ± 0.03 eV
barrier: 2.72 ± 0.09 eV

reactant: C=C[C@](N)(Cl)[C@@H](F)CO
product: N[C@]1(Cl)CCOC[C@@H]1F
reaction energy: -0.63 ± 0.03 eV
barrier: 2.93 ± 0.03 eV

reactant: C=C[C@](N)(Cl)[C@@H](F)CO
product: C=CC(N)(Cl)/C=C/O.F
reaction energy: 0.68 ± 0.03 eV
barrier: 3.06 ± 0.03 eV

reactant: C=C[C@](N)(Cl)[C@@H](F)CO
product: C[C@@H]1N[C@@]1(Cl)[C@@H](F)CO
reaction energy: 0.54 ± 0.03 eV
barrier: 3.39 ± 0.03 eV

reactant: C=C[C@](N)(Cl)[C@@H](F)CO
product: C=CC(N)(Cl)C(=C)F.O
reaction energy: 0.64 ± 0.03 eV
barrier: 3.52 ± 0.03 eV

---

reactant: C/C=C/[C@H](S)[C@@H](O)OC
product: C/C=C/C(S)C=O.CO
reaction energy: 0.69 ± 0.03 eV
barrier: 1.98 ± 0.03 eV